Addition: 25 computed examples (electronic energies, gas phase; relative to separate molecules; closed-shell steps only; from a machine-learned potential)

(reaction energy; kcal/mol)
CC[SiH2]Cl.c1ccncc1 | CC[Si@H](Cl)[C@@H]1C=CCN=C1 | -0.3 ± 0.7
C=CC(=C)OC.Cl[SiH2]c1cccs1 | CO/C(C)=C\C[SiH](Cl)c1cccs1 | -31.9 ± 0.9
BC.C#C[SiH2]Cl | CB/C=C/[SiH2]Cl | -43.6 ± 0.4
C1=CCC=C1.Fc1ccc([SiH2]Cl)cc1 | F[C@H]1C=CC([SiH2]Cl)=C[C@@H]1C1C=CC=C1 | 9.5 ± 1.0
CBC.FC(F)(F)c1ccc([SiH2]Cl)cc1 | CB(C)[C@@]1([SiH2]Cl)C=C[C@H](C(F)(F)F)C=C1 | -6.0 ± 1.1
N[SiH2]Cl.Nc1ccccc1 | NC1=C[C@H]([Si@@H](N)Cl)C=CC1 | -0.1 ± 0.7
O[SiH2]Cl.Oc1ccccc1 | OC1=CCC=C[C@H]1[Si@@H](O)Cl | -1.0 ± 0.7
CS.Cl[SiH2]c1ccc(Cl)cc1 | CSC1CC(Cl)=CC=C1[SiH2]Cl | 7.4 ± 0.8
Cl[SiH2]c1ccc(Cl)cc1.O | OC1CC([SiH2]Cl)=CC=C1Cl | 18.8 ± 0.7
BO.Nc1ccc([SiH2]Cl)cc1 | NC1=CCC([SiH2]Cl)=CC1BO | 0.4 ± 0.8
C=CC=C.CC(=O)O[SiH2]Cl | C/C=C/C[SiH](Cl)OC(C)=O | -34.5 ± 0.7
CC(=O)[SiH2]Cl.c1ccncc1 | CC(=O)[SiH](Cl)C1C=CNC=C1 | -2.6 ± 0.8
C=CC(=C)OC.CN(C)[SiH2]Cl | C=C(OC)[C@H](C)[Si@H](Cl)N(C)C | -30.9 ± 0.8
C=[N+](C)[O-].CC[SiH2]Cl | CC(CN(C)O)[SiH2]Cl | -21.7 ± 0.6
NC(=O)[SiH2]Cl.Nc1ccccc1 | NC(=O)[Si@H](Cl)[C@@H]1C=C[C@@H](N)C=C1 | 5.2 ± 0.9
C#CC[SiH2]Cl.c1c[nH]cn1 | C#CC[Si@H](Cl)[C@H]1C=NCN1 | -1.2 ± 0.7
O=C(O)[SiH2]Cl.c1cc[nH]c1 | O=C(OC1C=CNC1)[SiH2]Cl | 8.6 ± 0.7
Cl[SiH2]Oc1ccccc1.S | SC1CC=CC=C1O[SiH2]Cl | 14.0 ± 0.7
C#CC[SiH2]Cl.C=P | C#CC[SiH](Cl)PC | -39.8 ± 0.5
C=Cn1nccn1.OC/C=C/CS | C[C@H]([C@@H](/C=C/O)CS)n1nccn1 | -30.9 ± 0.9
C#N.CC(=O)N[SiH2]Cl | C/C(=N\[SiH2]Cl)OC=N | 10.2 ± 0.6
C1=CCC=C1.Cl[SiH2]Cc1ccccc1 | Cl[SiH2]C(c1ccccc1)C1CC=CC1 | -17.3 ± 1.0
C1=CCC=C1.Cl[SiH2]c1ccncc1 | Cl[Si@H](c1ccncc1)[C@@H]1C=CCC1 | -29.1 ± 0.9
C#CC[SiH2]Cl.Nc1ccccc1 | C#CC[Si@H](Cl)[C@@H]1C=CCC=C1N | -1.0 ± 0.8
Cl[SiH2]c1cccs1.c1ccoc1 | Cl[SiH2]C1(c2ccco2)C=CCS1 | -4.0 ± 0.8